Loss of hydrogen fluoride, calculated reaction energy and barrier (electronic energies, gas phase; products apart, ions in contact; closed-shell steps only; ±0.6 kcal/mol)

reaction energy, barrier in kcal/mol
CSC([O-])(F)CBr>>CS/C([O-])=C/Br.F  0  11
OC1=C(C(F)F)CCC1>>F.O=C1CCC/C1=C\F  9  32
C=C(C)[C@H](O)[C@@](C)(F)NC>>C=C(C)C(O)/C(C)=N\C.F  15  40
CCO[C@](C)(F)C[C@H](C)NC>>C=C(CC(C)NC)OCC.F  19  49
NC(O)(F)F>>F.N=C(O)F  16  50
CCC(CC)P(C)C(C)F>>C=CP(C)C(CC)CC.F  13  58
CC1=C(C)C(C)(F)C=N1>>C=C1C=NC(C)=C1C.F  7  59
CCC(C)(F)OC=S>>C/C=C(/C)OC=S.F  17  59
C[C@H]1CC[C@]1(O)F>>CC1=C(O)CC1.F  22  59
O=C(F)CC1CN1>>F.O=C=CC1CN1  32  59
C=C[C@H](OC)[C@H](F)CC>>C=C/C(=C/CC)OC.F  9  59
C=C[C@H](OC)[C@H](F)CC>>C=CC(/C=C/C)OC.F  14  63
CC(=O)/C(O)=C(\F)SCCF>>C=CS/C(F)=C(\O)C(C)=O.F  13  68
CCC(F)(F)CNN>>CC/C(F)=C/NN.F  20  68
C=C(F)C(C)(C)S[SiH3]>>C#CC(C)(C)S[SiH3].F  28  75